Calculated reactions (gas phase, electronic energies; closed-shell steps only; machine-learned potential, ±0.6 kcal/mol)

CC(C)(BN=N)C(=[CH2:1])[NH2:2] → CC(C)(BN=N)C([CH3:1])=[NH:2] ([1,3] hydrogen shift): broken N2-H3; formed C1-H3; activation energy 63.1 kcal/mol